Calculated reactions, lowest barriers found (electronic energies, gas phase; reactants and products apart; closed-shell steps only; machine-learned potential)

reaction, reaction energy, barrier (kcal/mol)
C=CO.Oc1ccccc1>>C[C@@H](O)[C@H]1C=CC=CC1=O  -6.9 ± 0.4  29.3 ± 0.4
C=CO.Oc1ccccc1>>C[C@@H](O)[C@@H]1C=CC=CC1=O  -7.3 ± 0.4  31.6 ± 0.4
C=CO.Oc1ccccc1>>O[C@@H]1C[C@H]2C=C[C@]1(O)C=C2  3.2 ± 0.4  38.9 ± 0.5
C=CO.Oc1ccccc1>>O[C@@H]1C[C@]2(O)C=C[C@H]1C=C2  5.2 ± 0.4  39.3 ± 0.4
C=CO.Oc1ccccc1>>OC1=C[C@@H]2C=C[C@H]1C[C@H]2O  3.9 ± 0.4  40.3 ± 0.4
C=CO.Oc1ccccc1>>O=C1C=CC=CC1CCO  -4.1 ± 0.4  41.6 ± 0.4
C=CO.Oc1ccccc1>>CC(O)Oc1ccccc1  -21.4 ± 0.4  42.3 ± 0.4
C=CO.Oc1ccccc1>>O=CCC1C=C(O)C=CC1  2.8 ± 0.4  44.3 ± 0.4
C=CO.Oc1ccccc1>>O=CCC1CC=CC=C1O  1.0 ± 0.4  44.8 ± 0.4
C=CO.Oc1ccccc1>>O=CCC1C=CC(O)=CC1  2.1 ± 0.4  46.4 ± 0.4
C=CO.Oc1ccccc1>>O=CCC1(O)C=CC=CC1  3.5 ± 0.4  47.1 ± 0.4
C=CO.Oc1ccccc1>>O=CC[C@@H]1C=CC=C[C@H]1O  6.5 ± 0.4  52.6 ± 0.5
C=CO.Oc1ccccc1>>O=CCC1C=CCC=C1O  2.2 ± 0.4  60.2 ± 0.4
C=CO.Oc1ccccc1>>C=C(O)C1(O)C=CCC=C1  10.1 ± 0.4  66.5 ± 0.4
COC/C=C/O.FB(F)F>>C[OH+]C/C(=C/O)[B-](F)(F)F  14.9 ± 0.7  41.5 ± 0.7
COC/C=C/O.FB(F)F>>COCC/C=[O+]\[B-](F)(F)F  -19.8 ± 0.7  57.2 ± 0.7
C/C(S)=C1\CCC1C=O>>CC(=S)[C@@]12CC[C@@H]1[C@H]2O  12.5 ± 0.7  20.2 ± 0.6
C/C(S)=C1\CCC1C=O>>C=O.CC(=S)C1=CCC1  27.9 ± 0.6  54.0 ± 0.6
C/C(S)=C1\CCC1C=O>>CC(=S)C1=CCC1CO  6.0 ± 0.6  72.9 ± 0.7
C/C(S)=C1\CCC1C=O>>C.O=CC1CCC1=C=S  25.3 ± 0.6  77.6 ± 0.6
CNN(C)C(O)CO>>CNNC.O=CCO  21.5 ± 0.6  45.4 ± 0.6
CNN(C)C(O)CO>>C=N.CNC(O)CO  2.8 ± 0.6  74.2 ± 0.6
CNN(C)C(O)CO>>C=NC(O)CO.CN  1.4 ± 0.6  75.4 ± 0.6
CNN(C)C(O)CO>>CNNC.O/C=C/O  33.3 ± 0.6  80.2 ± 0.6
C=[N+](C)[O-].N#C/C=C\O>>CN1C[C@@H](C#N)[C@@H](O)O1  -29.6 ± 0.6  14.2 ± 0.6
C=CO.C=P>>CPCC=O  -39.1 ± 0.3  7.6 ± 0.4
C=CO.C=P>>O=CCCP  -31.8 ± 0.3  17.3 ± 0.4
C=CO.C=P>>C=COPC  -33.9 ± 0.3  29.7 ± 0.4
C=CO.C=P>>C=PCCO  -23.9 ± 0.3  33.2 ± 0.6
C=CO.C=P>>C=COCP  -13.9 ± 0.3  42.4 ± 0.4